Isomers, calculated energies in eV (electronic energies, gas phase; best shapes found; from a machine-learned potential)

| isomer | energy |
|---|---|
| CC1CCC(C=S)=N1 | 0.00 |
| CC1CCC(=C=S)N1 | 0.69 ± 0.02 |
| C/C=N/C(=C=S)CC | 1.06 ± 0.02 |
| C/C=N\C(=C=S)CC | 1.12 ± 0.02 |
| C/C=C\CC(N)=C=S | 1.23 ± 0.02 |
| C=CCCC(N)=C=S | 1.33 ± 0.02 |
| CC1CCC([C]S)=N1 | 1.98 ± 0.02 |
| CC1CC=C([C-]=S)[NH2+]1 | 3.04 ± 0.09 |

| isomer | energy |
|---|---|
| CNN(C)C(=S)N=C=N | 0.00 |
| CNN(C)/C(S)=N/C#N | 0.03 ± 0.03 |
| C=[N+](NC)/C([S-])=N\C=N | 1.29 ± 0.03 |
| C[N-]N(C)C(=S)N=C=[NH2+] | 2.73 ± 0.09 |

| isomer | energy |
|---|---|
| CC(=S)[C@]1(C)CC[C@H](C)C1 | 0.00 |
| C=C1CCC(C)(C)C1(C)S | 0.05 ± 0.03 |
| C=C1SCCCCC1(C)C | 0.18 ± 0.03 |
| C=CCCC(C)(C)C(C)=S | 0.76 ± 0.03 |
| C=C/C=C/C(C)(C)C(C)S | 0.77 ± 0.03 |

| isomer | energy |
|---|---|
| CSC(=O)COC(C)=O | 0.00 |
| CS/C(O)=C\OC(C)=O | 0.97 ± 0.03 |
| CSC1=COC(C)(O)O1 | 1.10 ± 0.03 |
| C=C(O)OCC(=O)SC | 1.16 ± 0.03 |
| C=C1OCC(O)(SC)O1 | 1.33 ± 0.03 |